Isomers by computed energy, kcal/mol (gas phase, no zero-point energy; best shapes found; machine-learned potential, ±0.7 kcal/mol)

isomer,energy
Cc1ccc(CCCl)cc1,0.0
CC1C=CC(=CCCl)C=C1,29.0
C=C1C=CC(CCCl)=CC1,32.0
ClCCC1=C[C@@H]2C[C@@H]2C=C1,37.7
C[C@H]1C=C[C@]2(C=C1)C[C@@H]2Cl,42.8